[1,2] shift of a group: 10 computed examples (gas phase, electronic energies; closed-shell steps only; from a machine-learned potential)

(barrier, reaction energy; kcal/mol)
CC(=O)ONC[N+](=O)[O-] | CC(=O)ONCON=O | 49 ± 1 | 0 ± 1
CNOC(C)=O | CC(=O)[NH+](C)[O-] | 37 ± 1 | 29 ± 1
C/N=C1\OCC(C)CP1 | CN=C=[PH]1CC(C)CO1 | 54 ± 1 | 50 ± 1
NN(Cl)C(=O)O | [NH2+]=NC([O-])(O)Cl | 27 ± 1 | 25 ± 1
B[C@]1(C)[C@H](Cl)CN1C | CC1=[N+](C)CC(Cl)[BH2-]1 | 16 ± 1 | -34 ± 1
CC1=CSCC1(C)S | [CH2-][S+]1C=C(C)C1(C)S | 82 ± 2 | 63 ± 1
CC[C@H](C)[C@](S)(Br)CC | CC[C-]([SH+]Br)C(C)CC | 37 ± 1 | 23 ± 1
COC1=CC=CSC1F | COC1=C[S+](F)C=C[CH-]1 | 35 ± 1 | 17 ± 1
CCNC(N)(C=S)OC | CCNC(=[NH2+])C([S-])OC | 14 ± 1 | -5 ± 1
C/C([O-])=C1/C(=O)OC(=O)C1OO | CC(=O)C1=CC([O-])(OO)OC1=O | 24 ± 1 | 15 ± 1